Computed activation energies (gas phase, no zero-point energy; relative to separate molecules; ±0.03 eV)

Reactions of C/C(O)=C(/N)PO

| product | barrier (eV) | kind |
|---|---|---|
| CC(O)/C(N)=[PH+]\[O-] | 1.86 | [1,4] hydrogen shift |
| CC(O)/C(N)=P/O | 2.11 | [1,3] hydrogen shift |
| CC(=O)C(=N)PO.[H][H] | 3.37 | loss of hydrogen |
| C=C=C(N)PO.O | 3.76 | loss of water |

Reactions of C[C@]12O[C@@]1(N)C=C2OF

| product | barrier (eV) | kind |
|---|---|---|
| CC(=O)/C(N)=C\C(=O)F | 0.11 |  |

Reactions of C[C@H]1N[C@H]1P.S=C/C=C1/NO1

| product | barrier (eV) | kind |
|---|---|---|
| C[C@H]1N[C@H]1P[C@]1(CC=S)NO1 | 1.64 | addition |

Reactions of C=C(N)COC(O)OC

| product | barrier (eV) | kind |
|---|---|---|
| C=C(N)CO.COC=O | 1.98 |  |
| C=C(N)COC=O.CO | 2.02 | loss of methanol |
| C=C(N)COC.O=CO | 2.61 | loss of formic acid |
| COC(O)OCC(C)=N | 2.81 | [1,3] hydrogen shift |
| CO[C@@H]1OC[C@@H](N)CO1 | 3.68 |  |
| C=C=N.COC(O)OC | 4.54 |  |